Lowest calculated barriers found (gas phase, electronic energies; products apart, ions in contact; closed-shell steps only)

reaction, barrier, reaction energy (kcal/mol)
C/C=N/C(C)(CBr)SN>>CC=[N+]=C(C)CBr.N[S-]  45.7 ± 2.1  41.7 ± 2.1
C/C=N/C(C)(CBr)SN>>CCN1S(=N)C1(C)CBr  46.3 ± 0.6  36.1 ± 0.6
C/C=N/C(C)(CBr)SN>>C=CNC(C)(CBr)SN  68.3 ± 0.6  5.1 ± 0.6
C=C=CC(CC)C(=O)O>>C#CC.C/C=C\C(=O)O  56.9 ± 0.4  21.6 ± 0.4
C=C=CC(CC)C(=O)O>>C=C/C=C/CC.O=C=O  57.1 ± 0.4  -19.9 ± 0.4
C=C=CC(CC)C(=O)O>>CCC1C=C(C)OC1=O  57.3 ± 0.4  -25.5 ± 0.4
C=C=CC(CC)C(=O)O>>C=C1CC(CC)C(=O)O1  69.0 ± 0.4  -23.0 ± 0.4
C=C=CC(CC)C(=O)O>>C=C=CCCC.O=C=O  74.7 ± 0.4  -4.7 ± 0.4
C=C=CC(CC)C(=O)O>>C=C=CC(CC)=C(O)O  78.5 ± 0.4  19.4 ± 0.4